N#CC1CC1 with 10 partners: lowest computed barriers found (gas phase, electronic energies; reactants and products apart; closed-shell steps only; machine-learned potential)

| partner | products | barrier (kcal/mol) | reaction energy (kcal/mol) |
|---|---|---|---|
| vinyl alcohol | N=C(CC=O)C1CC1 | 23.5 ± 0.6 | -14.4 ± 0.6 |
| cyclopentadiene | C1=C[C@@H]2C[C@H]1C(C1CC1)=N2 | 27.5 ± 0.7 | -3.3 ± 0.7 |
| phosphaethene | CPN=C=C1CC1 | 31.6 ± 0.5 | +2.7 ± 0.5 |
| phenol | N=C(C1CC1)C1C=CC=CC1=O | 31.9 ± 0.8 | +13.2 ± 0.8 |
| hydrogen chloride | N=C(Cl)C1CC1 | 34.0 ± 0.4 | -4.8 ± 0.4 |
| furan | C1=C[C@H]2O[C@@H]1N=C2C1CC1 | 34.4 ± 0.7 | +14.2 ± 0.7 |
| dimethylamine | CN(C)C(=N)C1CC1 | 46.0 ± 0.6 | -12.9 ± 0.6 |
| methylamine | CN.N=C=C1CC1 | 50.7 ± 0.5 | +37.0 ± 0.5 |
| hydrazine | N=C(NN)C1CC1 | 51.1 ± 0.5 | -16.2 ± 0.5 |
| ethanol | CCOC(=N)C1CC1 | 51.7 ± 0.6 | -12.6 ± 0.6 |